Easiest reactions found, calculated (electronic energies, gas phase; relative to separate molecules; products apart, ions in contact; closed-shell steps only; from a machine-learned potential)

{"reactant": "BO.CC(Br)C(F)(F)F", "reactions_kj_mol": [{"product": "OBCC(Br)C(F)(F)F.[H][H]", "reaction_energy": 11, "barrier": 188, "error": 3}, {"product": "CC(Br)(BO)C(F)(F)F.[H][H]", "reaction_energy": 5, "barrier": 190, "error": 3}, {"product": "CCC(F)(F)F.OBBr", "reaction_energy": -155, "barrier": 271, "error": 3}]}


{"reactant": "CC(Br)C(C)(C)C", "reactions_kj_mol": [{"product": "Br.C=CC(C)(C)C", "reaction_energy": 95, "barrier": 211, "error": 2, "type": "loss of hydrogen bromide"}, {"product": "CC(C)C(C)(C)Br", "reaction_energy": -3, "barrier": 242, "error": 2}]}


{"reactant": "CC([SiH3])Br.F", "reactions_kj_mol": [{"product": "CC(Br)[SiH2]F.[H][H]", "reaction_energy": -122, "barrier": 137, "error": 2}, {"product": "CCBr.F[SiH3]", "reaction_energy": -137, "barrier": 179, "error": 2}]}


{"reactant": "CC(O)/C(=C/N)N(C)O", "reactions_kj_mol": [{"product": "C/N=C(/C=N)C(C)O.O", "reaction_energy": -92, "barrier": 99, "error": 3, "type": "loss of water"}]}


{"reactant": "COc1ccc(CC(Br)SC)cc1", "reactions_kj_mol": [{"product": "Br.COc1ccc(/C=C/SC)cc1", "reaction_energy": 73, "barrier": 162, "error": 4, "type": "loss of hydrogen bromide"}, {"product": "COc1ccc(/C=C/[SH+]C)cc1.[Br-]", "reaction_energy": 154, "barrier": 325, "error": 4, "type": "loss of bromide"}, {"product": "C=O.CSC(Br)Cc1ccccc1", "reaction_energy": 54, "barrier": 456, "error": 4, "type": "loss of formaldehyde"}]}


{"reactant": "Nc1ccc(C(Br)Cc2ccco2)cc1", "reactions_kj_mol": [{"product": "NC1=C[C@H]2C3=C[C@@H]1[C@H]1C=CO[C@@]21C[C@H]3Br", "reaction_energy": 180, "barrier": 257, "error": 5}]}


{"reactant": "CBC.OCCCCBr", "reactions_kj_mol": [{"product": "C.CBC(CBr)CCO", "reaction_energy": 1, "barrier": 173, "error": 3}, {"product": "CB(C)Br.CCCCO", "reaction_energy": -142, "barrier": 200, "error": 3}]}


{"reactant": "OCCC(Br)c1ccccc1", "reactions_kj_mol": [{"product": "Br[C@H]1CCO[C@]12C=CC=CC2", "reaction_energy": 108, "barrier": 294, "error": 3}, {"product": "C=CC(Br)c1ccccc1.O", "reaction_energy": 57, "barrier": 294, "error": 3, "type": "loss of water"}, {"product": "Br[C@H]1CCO[C@@]12C=CC=CC2", "reaction_energy": 105, "barrier": 305, "error": 3}, {"product": "Br[C@H]1CCO[C@H]2C=CC=C[C@H]12", "reaction_energy": 89, "barrier": 349, "error": 3}, {"product": "C=O.CC(Br)c1ccccc1", "reaction_energy": 80, "barrier": 401, "error": 3, "type": "loss of formaldehyde"}]}